Lowest calculated barriers found (electronic energies, gas phase; products apart; closed-shell steps only; machine-learned potential)

**COC[C@@](C)(N)[C@](C)(O)Br**
* Br.C=C(O)C(C)(N)COC, barrier 167 ± 3 kJ/mol, ΔE = 100 ± 3 kJ/mol
* CO[CH-][C@@](C)([NH3+])[C@](C)(O)Br, barrier 296 ± 3 kJ/mol, ΔE = 277 ± 3 kJ/mol
* C=C(Br)C(C)(N)COC.O, barrier 341 ± 3 kJ/mol, ΔE = 101 ± 3 kJ/mol
* C=C(COC)C(C)(O)Br.N, barrier 345 ± 3 kJ/mol, ΔE = 99 ± 3 kJ/mol
* CC(=O)Br.COCC(C)N, barrier 375 ± 3 kJ/mol, ΔE = 56 ± 3 kJ/mol
* CC(O)Br.COCC(C)=N, barrier 444 ± 3 kJ/mol, ΔE = 99 ± 3 kJ/mol

---

**CC1(C)OBS1**
* CC(C)=[O+]B[S-], barrier 158 ± 2 kJ/mol, ΔE = 127 ± 2 kJ/mol
* B=O.CC(C)=S, barrier 178 ± 2 kJ/mol, ΔE = 104 ± 2 kJ/mol

---

**NN=C=C=C(Br)C#CCO**
* NN1C#CC(Br)=C=C1CO, barrier 181 ± 3 kJ/mol, ΔE = 103 ± 3 kJ/mol
* NN=C=C=C(Br)/C=C1\CO1, barrier 344 ± 3 kJ/mol, ΔE = 1 ± 3 kJ/mol
* C#CC(Br)=C=C=NN.C=O, barrier 355 ± 3 kJ/mol, ΔE = 86 ± 3 kJ/mol

---

**C=N/C=N/C(C)(N=C)C(C)=O**
* C/N=C(/C)C(C)=O.C=NC#N, barrier 198 ± 3 kJ/mol, ΔE = 45 ± 3 kJ/mol
* C#N.C=N/C=N/C(C)=C(/C)O, barrier 218 ± 3 kJ/mol, ΔE = 21 ± 3 kJ/mol
* C=N/C(C)=N\C=N/CC(C)=O, barrier 260 ± 9 kJ/mol, ΔE = -47 ± 3 kJ/mol
* C=C=O.C=N/C=N/C(C)=N\C, barrier 268 ± 3 kJ/mol, ΔE = 89 ± 3 kJ/mol

---

**C[C@@H]1[C@H](F)C12OCO2**
* C=O.C[C@H]1C(=O)[C@H]1F, barrier 183 ± 3 kJ/mol, ΔE = 35 ± 3 kJ/mol
* CC[C@H](F)[C@]12O[C@@H]1O2, barrier 222 ± 2 kJ/mol, ΔE = 66 ± 2 kJ/mol

---

**C[SiH2]OCOC([SiH3])=C=O**
* C[Si@@H]1OCO[C@@]1([SiH3])C=O, barrier 141 ± 3 kJ/mol, ΔE = -113 ± 3 kJ/mol
* C[Si@@H]1OCO[C@H]([SiH3])C1=O, barrier 151 ± 3 kJ/mol, ΔE = -105 ± 3 kJ/mol
* O=C1C[SiH2]OCOC1[SiH3], barrier 259 ± 3 kJ/mol, ΔE = -115 ± 3 kJ/mol
* C[SiH2]OC=O.OC#C[SiH3], barrier 261 ± 3 kJ/mol, ΔE = 19 ± 3 kJ/mol